Addition: 10 computed examples (electronic energies, gas phase; relative to separate molecules; ±3 kJ/mol)

barrier, reaction energy in kJ/mol
C/C(Cl)=C/CF.Cc1cooc1=N | CC1=COO[C@]1(N)[C@@](C)(Cl)/C=C/F | 189 | -24
COC(O)(F)Br.FC1C=CN1 | CO[C@](F)(Br)O[C@@H]1CN[C@@H]1F | 229 | -91
C/C(O)=C\CF.OC1NC1=C=S | C[C@H](O)[C@H](CF)C(=S)C1=N[C@H]1O | 109 | -135
C#CCl.NC#CC1=CC1 | N=C=C(/C=C/Cl)C1=CC1 | 104 | -254
NCC=C1CC1.O=CCC(=O)O | NCC(OC(=O)CC=O)C1CC1 | 181 | -117
C#C[C@H]1O[C@@H]1N.CC(=O)C(O)O | C=C(O[C@@H](O)C(C)=O)[C@H]1O[C@@H]1N | 227 | -136
C1=CC2(CN2)O1.N=C=C=CN | N#C/C(=C\N)[C@H]1C[C@@]2(CN2)O1 | 55 | -316
C/C=C/C(=O)P.FC1CON2C=CN12 | C=C[C@H](C(=O)P)[C@@H]1CN2OC[C@H](F)N12 | 160 | -112
C=C(C)/C=C/N.FPC1CC1 | CC(C)=CC(N)P(F)C1CC1 | 137 | -88
C=C=CN.CC(=C=O)CO | C#CC(N)O/C=C(/C)CO | 158 | -27